Computed reactions, easiest found (electronic energies, gas phase; products apart; ±0.7 kcal/mol)

Start: C=C1[C@H](C)[C@@H](C)CN[C@H]1O
1. C=C1C=NC[C@H](C)[C@H]1C.O; ΔE 8 kcal/mol   barrier 47 kcal/mol  (loss of water)